Computed activation energies (gas phase, no zero-point energy; closed-shell steps only; ±0.5 kcal/mol)

CC(C)C(=[CH2:1])[PH:2]C>>CC(C)/C([CH3:1])=[P:2]\C
broken P2-H3; formed C1-H3
activation energy 56.6 kcal/mol

CC(C)C(=[CH2:1])[PH:2]C>>CC(C)/C([CH3:1])=[P:2]/C
broken P2-H3; formed C1-H3
activation energy 70.7 kcal/mol